Computed reactions and their energies (gas phase, electronic energies; relative to separate molecules; products apart, ions in contact; closed-shell steps only; machine-learned potential)

CN1CC(C)(N)OO1
  C=NCC(C)(N)OO   ΔE -0.64 ± 0.02 eV
  CC(=N)CN(C)OO   ΔE 0.65 ± 0.03 eV


NC1(Br)C=CC/C1=C(/O)CO
  [Br-].[NH2+]=C1C=CC/C1=C(/O)CO   ΔE -0.41 ± 0.03 eV  (dissociation)
  N[C@]1(Br)C=CC[C@@H]1[C@@]1(O)CO1   ΔE 0.52 ± 0.03 eV
  N=C1C=CC[C@H]1[C@](O)(Br)CO   ΔE -0.38 ± 0.03 eV


C/C(OCl)=[S+]\[BH2-]C(=S)OCO
  C/C(OCl)=[S+]\[BH2-]C([O-])=[SH+].C=O   ΔE 0.70 ± 0.03 eV  (loss of formaldehyde)


O=C1CC=C(F)C(=O)C1=S
  O=C1CC2[S+]=C1C([O-])=C2F   ΔE 2.39 ± 0.09 eV  (ring closure (ring of 5))
  O=C1C=CC(F)=C([O-])C1=[SH+]   ΔE 0.68 ± 0.10 eV  ([1,4] hydrogen shift)
  O=C1C(=S)C(O)=CC=C1F   ΔE -0.30 ± 0.03 eV  ([1,3] hydrogen shift)
  O=C1C=CC(F)=C(O)C1=S   ΔE -0.36 ± 0.03 eV  ([1,5] hydrogen shift)


CC1=COC1CS
  C/C(C=O)=C\CS   ΔE -1.08 ± 0.02 eV  (ring opening)
  C/C(C=O)=C/CS   ΔE -1.02 ± 0.02 eV  (ring opening)
  C=S.CC1=COC1   ΔE 1.38 ± 0.02 eV
  C#CC.O=CCS   ΔE 0.67 ± 0.02 eV  (retro-[2+2] cycloaddition)


CC(=N)C#C/C=N\C=C/CS
  CC(=N)C1=C=CN=CC1CS   ΔE 0.33 ± 0.03 eV  (ring closure (ring of 6))


C[N+]1(OCO)[BH2-]B(N)C1
  CN(BOCO)CBN   ΔE -4.38 ± 0.03 eV
  BN(C)CB(N)OCO   ΔE -4.53 ± 0.03 eV
  C=O.C[N+]1(O)[BH2-]B(N)C1   ΔE 0.55 ± 0.03 eV  (loss of formaldehyde)
  C[N+](C)([BH2-]B=N)OCO   ΔE -0.15 ± 0.03 eV
  CBN(CBN)OCO   ΔE -1.83 ± 0.03 eV


C#CC.C[C@H]1C(=N)[C@@H]1C
  C=C=CC1(N)[C@H](C)[C@H]1C   ΔE -1.40 ± 0.03 eV  (addition)
  C=C(C)NC1=C(C)C1C   ΔE -1.13 ± 0.03 eV  (addition)